Calculated barriers (gas phase, no zero-point energy; relative to separate molecules; from a machine-learned potential, ±0.8 kcal/mol)

reaction, barrier (kcal/mol)
CN.CN(C)C[Si](C)(C)Cl >> C.CN[Si](C)(Cl)CN(C)C  54.5
CC(C)(C)C=O.C[C@@H]1C[C@@]1(S)Cl >> C[C@@H]1C[C@]1(Cl)S[C@H](O)C(C)(C)C  33.3